Calculated barriers (gas phase, electronic energies; relative to separate molecules; closed-shell steps only)

From C/C(=N/O)C(=S)Br
* CC(=[N+]=O)C([S-])Br, Ea = 50.0 ± 2.1 kcal/mol
* C/C(N=O)=C(/S)Br, Ea = 69.2 ± 2.1 kcal/mol


From C=COC.COCOCOC(C)=O
* C=C(OCOCOC)OC(C)OC, Ea = 45.1 ± 0.5 kcal/mol
* COCCC(OCOC)OC(C)=O, Ea = 74.7 ± 2.1 kcal/mol
* C[OH+][CH-]CCOCOCOC(C)=O, Ea = 101.7 ± 0.6 kcal/mol


From C=COC(/C=C\C)ON
* CC(/C=C\ON)CC=O, Ea = 29.9 ± 0.6 kcal/mol
* C=CO/C=C\CC.N=O, Ea = 52.5 ± 0.7 kcal/mol
* C/C=C\[C@H]1ON[C@@H](C)O1, Ea = 58.3 ± 0.6 kcal/mol
* CC1C=C(ON)OCC1, Ea = 73.2 ± 0.6 kcal/mol


From C#N.COCOCCO
* COCOCCOC=N, Ea = 55.7 ± 0.6 kcal/mol
* COC/N=C\OCCO, Ea = 77.1 ± 0.7 kcal/mol
* C/N=C\OCOCCO, Ea = 83.0 ± 0.7 kcal/mol


From C=C(Cl)C(C)(C)[C@H]1C[C@@H]1C
* C=CCCC(C)(C)C(=C)Cl, Ea = 75.2 ± 0.7 kcal/mol
* C=C(Cl)C(C)(C)/C(C)=C\C, Ea = 77.5 ± 2.1 kcal/mol
* C[C@H]1[C@@H]2C[C@@H](Cl)C(C)(C)[C@H]12, Ea = 107.8 ± 0.7 kcal/mol
* C=CCl.CC(C)=C1CC1C, Ea = 117.6 ± 0.7 kcal/mol


From Cc1ccc(C(C=O)/C=C\O)cc1
* Cc1ccc([C@H]2C=CO[C@@H]2O)cc1, Ea = 40.0 ± 0.5 kcal/mol


From CSCOCOCC=O
* C=CO.CSCOC=O, Ea = 59.2 ± 0.6 kcal/mol
* O=CCOCO.[CH]SC, Ea = 73.0 ± 0.6 kcal/mol
* CSCOCO/C=C/O, Ea = 75.4 ± 0.6 kcal/mol
* COCC=O.CSC=O, Ea = 79.2 ± 0.6 kcal/mol
* C=S.COCOCC=O, Ea = 82.9 ± 0.6 kcal/mol


From C=[N+](C)[O-].CCCOCOC
* C=CC.COCOCN(C)O, Ea = 55.2 ± 0.9 kcal/mol
* C=[N+]([CH2-])OCCC.COCO, Ea = 62.8 ± 0.8 kcal/mol


From C#CCOCOC.NN
* N[NH2+][C-]1CCOCOC1, Ea = 66.0 ± 0.7 kcal/mol


From CCP1C=CC=NC1C
* CCP1CC=CN=C1C, Ea = 41.9 ± 0.6 kcal/mol
* C/C=N/C=C\C=P\CC, Ea = 53.8 ± 2.1 kcal/mol
* C/C=N/C/C=C\P=C\C, Ea = 59.2 ± 0.6 kcal/mol
* CCN1C=CC=PC1C, Ea = 59.4 ± 0.6 kcal/mol
* CCP1C=NC=CC1C, Ea = 60.4 ± 0.6 kcal/mol
* CCP1C(C)=N[C@H]2C[C@H]21, Ea = 60.5 ± 0.7 kcal/mol
* CCP1CC=CN2CC21, Ea = 67.1 ± 2.1 kcal/mol
* C[C@H]1NC=C[C@H]2[C@H](C)P12, Ea = 68.8 ± 2.1 kcal/mol


From C#CC1=NC(Cl)COC1
* C#CC1=COCC=N1.Cl, Ea = 46.4 ± 0.6 kcal/mol
* C#CC(=C)/N=C\Cl.C=O, Ea = 59.0 ± 0.7 kcal/mol
* ClC=C=C1COCC=N1, Ea = 59.3 ± 0.7 kcal/mol
* C#C/C(CO)=N/C(=C)Cl, Ea = 76.8 ± 0.6 kcal/mol
* C=C=C1COCC(Cl)=N1, Ea = 83.4 ± 0.7 kcal/mol


From CC1=CON(/C=C\O)C(C)C1
* C/C(=C/O)CC(C)/N=C/C=O, Ea = 19.4 ± 0.8 kcal/mol